Loss of formaldehyde, calculated barrier and reaction energy (gas phase, electronic energies; products apart, ions in contact; closed-shell steps only; ±0.7 kcal/mol)

(barrier, reaction energy; kcal/mol)
C=C1COCN1SCOC>>C=C1COCN1SC.C=O  80  10
CC(F)CC(=C=CCl)CO>>C=O.CC(F)CC#CCCl  46  19
C=C=CN(CO)CF>>C=C/C=N/CF.C=O  34  1
COC1(F)C=C(Cl)CC1>>C=O.FC1=CC(Cl)CC1  59  19
C=C(CCl)C(Cl)OC>>C/C(=C\Cl)CCl.C=O  55  11
C=C=C(C)C(OC)OC>>C=C/C(C)=C/OC.C=O  46  -1
C=C(Cl)C(C)(CO)C(C)C>>C=C(Cl)C(C)C(C)C.C=O  94  18
C/C(S)=N/N(C#C[SiH2]S)CO>>C/C(S)=N/N=C=C[SiH2]S.C=O  39  8
C=C(N)C(=O)C(=S)OC>>C=C(N)C(O)=C=S.C=O  78  43
COCSC/C=C1/C=CC=[S+]1>>C=O.C[S+]1CC1c1cccs1  80  -1
COC(C)/C=N/C(C)(F)F>>C/C=C/NC(C)(F)F.C=O  54  13
C=CC(OC)C(=C)OC>>C=C(/C=C/C)OC.C=O  46  4